Isomers by computed energy, kcal/mol (electronic energies, gas phase; best shapes found; ±0.6 kcal/mol)

CC(C=N)OC(=N)CO  0
CC1CNN/C(=C/O)O1  25
C/C=C/NN/C(O)=C/O  32

CC1=C(F)CCOC1  0
C=C/C(F)=C(/C)CO  12
C[C@@]12CO[C@@H]1C[C@@H]2F  27